Computed reactions and their energies (gas phase, electronic energies; products apart; from a machine-learned potential)

C=CC(=C=CC)C=O
  C=C/C(C#CC)=C/O   ΔE 1.5 ± 0.3 kcal/mol  ([1,5] hydrogen shift)
  CC#C/C(C=O)=C\C   ΔE -4.2 ± 0.3 kcal/mol  ([1,5] hydrogen shift)
  CC=C=C=CC.[C-]#[O+]   ΔE 11.2 ± 0.3 kcal/mol  (loss of carbon monoxide)
  C/C=C(/C=O)C1=CC1   ΔE 17.2 ± 0.3 kcal/mol


C=C(C)C(C)(N)CNC
  C=NC.CC(C)=C(C)N   ΔE 15.5 ± 0.6 kcal/mol
  C=C(C)C(C)([NH3+])[CH-]NC   ΔE 65.9 ± 0.6 kcal/mol  ([1,3] hydrogen shift)
  C=C(C)C(C)N.C=NC   ΔE 20.0 ± 0.6 kcal/mol
  C=CC.CNCC(C)=N   ΔE 16.9 ± 0.6 kcal/mol  (loss of propene)


OC=C=C=C(CCl)OCF
  O/C=C/C#CCCl.O=CF   ΔE -11.6 ± 0.7 kcal/mol
  C=C(C#CC(O)Cl)OCF   ΔE -2.7 ± 0.7 kcal/mol  ([1,5] shift of a group)
  O=CC=C=C(CCl)OCF   ΔE -16.3 ± 0.7 kcal/mol  ([1,3] hydrogen shift)


CP(C)C(N)(O)CF
  CP(C)C(=O)CF.N   ΔE 9.1 ± 0.6 kcal/mol  (loss of ammonia)
  CP(C)C(=N)CF.O   ΔE 11.7 ± 0.6 kcal/mol  (loss of water)
  CPC.N=C(O)CF   ΔE 11.9 ± 0.6 kcal/mol
  C=C(N)O.CP(C)F   ΔE -7.5 ± 0.6 kcal/mol
  CF.CP(C)C(N)=O   ΔE -0.5 ± 0.6 kcal/mol  (loss of fluoromethane)